Loss of methanol, calculated (gas phase, electronic energies; products apart; closed-shell steps only)

barrier, reaction energy in kJ/mol
C#CC1(OC)CC1 → C#CC1=CC1.CO: 339 ± 1, 166 ± 1
COC(C)=C=C(C)C → C=C(C)C#CC.CO: 298 ± 1, 76 ± 1
CC1=C(C)C(C)(CO)CC1 → CC1=CCC(C)=C1C.CO: 326 ± 2, 94 ± 2
CO/C(C)=C(/C)CN(C)OC → C=C=C(C)CN(C)OC.CO: 352 ± 3, 126 ± 3
COC1(PN)C=NCP1 → CO.N/P=C1\C=NCP1: 230 ± 3, 11 ± 3
COC1(PN)C=NCP1 → CO.NPC1=PCN=C1: 213 ± 3, 8 ± 3
COC(C)=C=C(C)C → C=C=C=C(C)C.CO: 334 ± 2, 118 ± 1
CO/C(C)=C(/C)CN(C)OC → C/N=C/C(C)=C(/C)OC.CO: 243 ± 3, -95 ± 3
CO/C(C)=C(/C)CN(C)OC → C=NC/C(C)=C(/C)OC.CO: 245 ± 3, -60 ± 3
COC(=O)CC(C)P(C)(C)=O → CC(C=C=O)P(C)(C)=O.CO: 322 ± 3, 177 ± 3
CO[C@@](C)(O)[C@](C)(O)OO → CC(=O)C(C)(O)OO.CO: 197 ± 2, 43 ± 2
C=C=C(C)C(C)(O)OC → C=C=C(C)C(C)=O.CO: 185 ± 2, 29 ± 2